Computed reactions, easiest found (gas phase, no zero-point energy; ±0.5 kcal/mol)

Reactions of C#C[SiH](C)CC=N
1. C=CNC=C=[SiH]C; ΔE 31 kcal/mol, barrier 48 kcal/mol  ([3,3] sigmatropic shift)
2. C[Si]1=C=CNCC1; ΔE 32 kcal/mol, barrier 77 kcal/mol
3. C[SiH]1C=CC(=N)C1; ΔE -29 kcal/mol, barrier 79 kcal/mol